Calculated reactions (gas phase, no zero-point energy; closed-shell steps only; ±0.6 kcal/mol)

# C=C(N)/C(=C/N)C[SiH3]
1. C/C(N)=C(\C=[NH2+])C[SiH2-]; barrier 56.9 kcal/mol
2. CC(=N)/C(=C/N)C[SiH3]; barrier 58.4 kcal/mol
3. C=C/C(=C/N)C[SiH2]N; barrier 60.6 kcal/mol
4. C=C(N)C(=C)C=N.[SiH4]; barrier 60.8 kcal/mol
5. C=[SiH2].CC(N)=C=CN; barrier 80.2 kcal/mol